[R]C1=CC(=O)OC1=O with ammonia: calculated barriers for 8 substituents R (gas phase, electronic energies; relative to separate molecules; lowest routes found; ±0.8 kcal/mol)

R = formyl: N.O=CC1=CC(=O)OC1=O → NC(=O)/C=C(/C=O)C(=O)O

R,barrier / kcal/mol,reaction energy / kcal/mol
methylsulfinyl,21,-14
trifluoromethyl,24,-14
trifluoromethoxy,26,-11
silyl,27,-11
4-pyridyl,27,-9
propynyl,28,-10
formyl,29,-14
dimethylamino,29,-5